Calculated reaction path (gas phase, electronic energies; ±0.7 kcal/mol)

CP(C)C/C=[NH+]/[B-](F)(F)F → CP(C)CC(F)NB(F)F ([1,3] shift of a group)

Start (Å)
C -0.295 0.550 -1.213
C -0.097 -0.857 -0.811
N -1.162 1.330 -0.703
P 1.494 -0.998 0.166
C 1.280 -2.738 0.702
C 0.952 -0.134 1.690
H 0.365 0.996 -1.950
H -0.940 -1.223 -0.221
H 0.026 -1.479 -1.698
H -1.783 0.927 -0.009
H 2.054 -2.975 1.431
H 1.406 -3.405 -0.149
H 0.304 -2.912 1.156
H 0.877 0.938 1.510
H 1.707 -0.287 2.461
H -0.006 -0.506 2.059
B -1.330 2.924 -1.028
F -2.626 3.073 -1.431
F -1.059 3.546 0.161
F -0.409 3.186 -2.008

Saddle point (Å), 41.2 kcal/mol above the start
C -0.163 1.013 -0.968
C -0.287 -0.430 -0.674
N -0.303 1.960 0.003
P 1.334 -1.094 -0.029
C 0.790 -2.833 0.185
C 1.229 -0.528 1.711
H 0.512 1.279 -1.773
H -1.099 -0.611 0.033
H -0.493 -0.962 -1.602
H -0.789 1.585 0.809
H 1.571 -3.380 0.712
H 0.654 -3.299 -0.790
H -0.138 -2.906 0.753
H 1.371 0.551 1.759
H 2.033 -0.997 2.278
H 0.275 -0.792 2.172
B -1.210 2.882 -0.802
F -1.555 1.526 -1.809
F -2.347 3.252 -0.220
F -0.627 3.742 -1.634

Product (Å), 16.8 kcal/mol from the start
C -0.688 0.775 -1.351
C -0.440 -0.617 -0.817
N -0.870 1.739 -0.324
P 1.182 -0.782 0.060
C 1.176 -2.611 0.232
C 0.698 -0.350 1.779
H 0.121 1.104 -2.000
H -1.273 -0.913 -0.170
H -0.421 -1.303 -1.664
H -1.460 1.450 0.438
H 1.996 -2.911 0.883
H 1.332 -3.073 -0.742
H 0.238 -2.976 0.654
H 0.567 0.725 1.878
H 1.501 -0.651 2.451
H -0.220 -0.858 2.082
B -0.428 3.068 -0.371
F -1.837 0.725 -2.148
F -0.713 3.901 0.617
F 0.300 3.518 -1.378

Changing bonds at start, saddle and product (Å; atoms numbered as listed): B17–F18 1.37, 1.72, 3.26; C1–F18 3.44, 1.70, 1.40